Substituent effects on [R]C#C with aniline ([4+2] cycloaddition), computed (electronic energies, gas phase; relative to separate molecules; lowest routes found; machine-learned potential, ±0.8 kcal/mol)

R = dimethylamino: C#CN(C)C.Nc1ccccc1 → CN(C)C1=C[C@H]2C=C[C@@H]1C=C2N

R,barrier / kcal/mol,reaction energy / kcal/mol
carboxy,31.7,-14.6
hydroxymethyl,37.5,-7.8
carboxymethyl,38.1,-7.6
H,39.0,-5.4
dimethylamino,40.1,-9.7